Lowest calculated barriers found (gas phase, electronic energies; reactants and products apart; closed-shell steps only; from a machine-learned potential)

reaction, barrier, reaction energy (eV)
O[C@H]1O[C@]1(Cl)Br -> Cl.O=CC(=O)Br | 0.62 ± 0.02 | -0.56 ± 0.02
C=CC(F)SC.CN=C=NOC -> C=N/C(CCC(F)SC)=N/OC | 1.11 ± 0.04 | -1.63 ± 0.04
C=CC(F)SC.CN=C=NOC -> C=N/C(=N\OC)[C@H](C)[C@@H](F)SC | 1.45 ± 0.04 | -1.60 ± 0.04
N#CC([SiH3])Br.OCN/C=C/F -> N=C([C@H]([SiH3])Br)[C@H](F)/C=N/CO | 0.94 ± 0.03 | -0.71 ± 0.03
N#CC([SiH3])Br.OCN/C=C/F -> OCNC(CF)N=C=C([SiH3])Br | 1.33 ± 0.03 | -0.06 ± 0.03
N#CC([SiH3])Br.OCN/C=C/F -> OCNCC(F)N=C=C([SiH3])Br | 1.92 ± 0.03 | -0.34 ± 0.03
N#CC([SiH3])Br.OCN/C=C/F -> N=C(C([SiH3])Br)N(/C=C/F)CO | 2.17 ± 0.03 | -0.57 ± 0.03
N#CC([SiH3])Br.OCN/C=C/F -> N=C(OCN/C=C/F)C([SiH3])Br | 2.39 ± 0.03 | -0.48 ± 0.03
C[C@H]1C(F)=C[C@@](O)(F)C[C@@H]1Cl -> C[C@H]1C(F)=CC(=O)C[C@@H]1Cl.F | 1.59 ± 0.03 | 0.23 ± 0.03
C[C@H]1C(F)=C[C@@](O)(F)C[C@@H]1Cl -> C[C@@H](/C(F)=C\C(=O)F)[C@H](C)Cl | 3.90 ± 0.03 | 0.11 ± 0.03
C=C/C=C/O.C=C1C(=C)C1N -> N[C@H]1C2=C1C[C@@H](/C=C/O)CC2 | 1.07 ± 0.03 | -1.27 ± 0.03
C=C/C=C/O.C=C1C(=C)C1N -> C=C1C(=C)C1NC/C=C/CO | 2.93 ± 0.03 | -0.48 ± 0.03
CC1=CCC(C2COC2)=C1O -> COC/C=C1\CC=C(C)C1=O | 2.41 ± 0.02 | -0.50 ± 0.02
CC1=CCC(C2COC2)=C1O -> C=CC1=C(O)C(C)=CC1.C=O | 3.08 ± 0.02 | 0.33 ± 0.02
CC1=CCC(C2COC2)=C1O -> C=C(CO)C1=C(O)C(C)=CC1 | 3.82 ± 0.02 | -0.78 ± 0.02
C=C1CC1CC.O=C1CB2C=C21 -> C=C1C[C@]1(CC)[C@H]1C=BCC1=O | 0.76 ± 0.04 | -2.08 ± 0.04
CC1OC=CN1C(N)=O -> C/C=[N+](\C=C/[O-])C(N)=O | 1.15 ± 0.03 | 0.90 ± 0.03
CC1OC=CN1C(N)=O -> CC1OC=CN1C(=N)O | 2.05 ± 0.03 | 0.68 ± 0.03
CC1OC=CN1C(N)=O -> CC1NC=CO1.N=C=O | 2.11 ± 0.03 | 1.00 ± 0.03
CC1OC=CN1C(N)=O -> CC1N=CCO1.N=C=O | 2.87 ± 0.03 | 0.65 ± 0.03
CCN(O)CS -> CC[NH+](O)C[S-] | 1.30 ± 0.02 | 0.58 ± 0.02
CCN(O)CS -> CCN(S)CO | 2.56 ± 0.03 | -1.01 ± 0.02
CCN(O)CS -> CC/N=C/S.O | 2.62 ± 0.02 | -1.14 ± 0.02
CCN(O)CS -> C/C=N\CS.O | 2.73 ± 0.02 | -0.92 ± 0.02
CCN(O)CS -> C/C=[NH+]/C[S-].O | 3.26 ± 0.02 | -0.03 ± 0.02
CCN(O)CS -> CCN=O.CS | 4.48 ± 0.02 | 0.96 ± 0.02
C=C1N=CC[C@H]2O[C@@]12C=O -> C=C1N=CCC(=O)C1C=O | 2.25 ± 0.09 | -1.03 ± 0.03
C=C1N=CC[C@H]2O[C@@]12C=O -> CC1=C(C=O)OC=CC=N1 | 2.34 ± 0.03 | -0.18 ± 0.03
C=C1N=CC[C@H]2O[C@@]12C=O -> C=C1N=CCCOC1=C=O | 2.83 ± 0.03 | 0.47 ± 0.03
C=C1N=CC[C@H]2O[C@@]12C=O -> C=C1N=CCC(O)C1=C=O | 2.95 ± 0.03 | -0.59 ± 0.03
C=C1N=CC[C@H]2O[C@@]12C=O -> CC1=NC=C[C@H]2O[C@@]12C=O | 3.00 ± 0.03 | -0.18 ± 0.03
CC(Cl)=C=O.C[SiH](C)N=N -> CC(Cl)(C=O)[Si](C)(C)N=N | 1.06 ± 0.03 | -1.76 ± 0.03
C/C=C(\F)COC1=C(Cl)OC1 -> C=C(F)[C@H](C)[C@@]1(Cl)OCC1=O | 0.96 ± 0.04 | -1.42 ± 0.03
C/C=C(\F)COC1=C(Cl)OC1 -> C=C(OC/C(F)=C/C)C(=O)Cl | 1.17 ± 0.03 | -1.70 ± 0.03